[1,4] shift of a group, calculated (gas phase, electronic energies; closed-shell steps only)

(barrier, reaction energy; kcal/mol)
C=CCOC([O-])(O)OC | [CH2-]C(O)COC(=O)OC | 26.4 ± 0.4 | 22.8 ± 0.4
C[S+](C)CS(=O)[O-] | COS(=O)CSC | 34.9 ± 0.5 | -18.3 ± 0.5
CSCN=S | C/[S+]=N\C[S-] | 65.0 ± 2.0 | 26.9 ± 2.0
FC1=NSCCC12CN2 | F/C([N-][S+]1CC1)=C1\CN1 | 91.2 ± 2.1 | 75.2 ± 0.7